Calculated reaction energies (electronic energies, gas phase; relative to separate molecules; closed-shell steps only)

Reactions of CCC12O[S+]1[C-]2C.SC1=NC1Cl
→ CC[C@]1(N2C(=S)[C@H]2Cl)OS[C@@H]1C: ΔE = -103 ± 4 kJ/mol

Reactions of C=C1CC=NN1C
→ C=C1C=C[N-][NH+]1C: ΔE = 123 ± 2 kJ/mol
→ Cc1ccnn1C: ΔE = -111 ± 2 kJ/mol
→ C=NC(=C)CC=N: ΔE = 11 ± 2 kJ/mol

Reactions of CC1(O)ON1P.N#Cp1onc([O-])c1=[NH2+]
→ CC(O)(O)NPOc1nop(C#N)c1=N: ΔE = -410 ± 4 kJ/mol